Calculated barriers (gas phase, electronic energies; relative to separate molecules; closed-shell steps only; machine-learned potential)

CB(NS)[NH2:1].CCN1NN1O[C:2]#[N:3] → CCN1NN1O[C:2]([NH:1]B(C)NS)=[NH:3] (addition): broken N1-H4; formed N1-C2, H4-N3; Ea = 49.4 ± 0.9 kcal/mol

CC[C@@]1(OC)C[O:1][C@@H:2]1[CH3:3] → CCC(C[OH:1])(OC)[CH:2]=[CH2:3] (rearrangement): broken O1-C2, C3-H4; formed O1-H4; Ea = 64.2 ± 0.4 kcal/mol

O=[c:1]1cc[o:4][c:3](CO)[cH:2]1 → O=[C:1]=CC=[O:4].OC[C:3]#[CH:2] (retro-[4+2] cycloaddition): broken C1-C2, C3-O4; Ea = 75.4 ± 0.4 kcal/mol

O=[c:1]1cc(CO)[o:2][cH:3][cH:4]1 → O=[C:1]=CC(CO)=[O:2].[CH:3]#[CH:4] (retro-[4+2] cycloaddition): broken C1-C4, O2-C3; Ea = 77.1 ± 0.4 kcal/mol

c1cc(=[O:1])c[c:2](C[OH:3])o1 → C1=CC([OH:1])=C[C:2]2(C[O:3]2)O1 (rearrangement): broken O3-H4; formed O1-H4, C2-O3; Ea = 82.8 ± 0.4 kcal/mol

O=[c:1]1c[c:2](C[OH:4])oc[cH:3]1 → O=[C:1]=C[C:2]1(OC=[CH2:3])C[O:4]1 (rearrangement): broken C1-C3, O4-H5; formed C2-O4, C3-H5; Ea = 89.3 ± 0.4 kcal/mol

O=[c:1]1cc([CH2:3]O)oc[cH:2]1 → O=[C:1]=C/C(OC=[CH2:2])=[CH:3]/O (rearrangement): broken C1-C2, C3-H4; formed C2-H4; Ea = 94.7 ± 0.5 kcal/mol

O=c1cco[c:1]([CH2:2][OH:3])c1 → O=c1cco[cH:1]c1.[CH2:2]=[O:3] (loss of formaldehyde): broken C1-C2, O3-H4; formed C1-H4; Ea = 97.6 ± 0.4 kcal/mol